Calculated reactions (gas phase, electronic energies; relative to separate molecules; machine-learned potential, ±0.03 eV)

From C#CCSN=C.C=CC(Br)=C=S

| product | barrier (eV) |
|---|---|
| C=NSCC1=CCC=C(Br)C1=S | 1.06 |

From OCC[SiH3].SC1CN=CO1

| product | barrier (eV) |
|---|---|
| O=CNCC=S.OCC[SiH3] | 0.86 |
| OC(S)C/N=C\OCC[SiH3] | 2.26 |